Calculated relative energies of isomers, kcal/mol (gas phase, electronic energies; best shapes found; ±0.5 kcal/mol)

C=NC/C(N)=C\C < C=CC(=N)CNC < C=CC1(N)CN1C < C=C[C-](N)[N+](=C)C
0.0, 0.8, 17.5, 32.4